Isomers by computed energy, kcal/mol (gas phase, electronic energies; best shapes found; machine-learned potential)

| isomer | energy |
|---|---|
| CC(=O)C(C)C(C)(C)C | 0.0 |
| C=C(O)C(C)C(C)(C)C | 11.7 ± 0.4 |
| CC(C)(C)[C@H]1C[C@]1(C)O | 23.3 ± 0.4 |

| isomer | energy |
|---|---|
| CC=C=C(C)/C=C(\C)N | 0.0 |
| C=C=C(/C=C(\C)N)CC | 1.5 ± 0.6 |
| CCC1=C(C)C1C(C)=N | 10.6 ± 0.6 |
| C=C(N)C1C(C)=C1CC | 16.2 ± 0.6 |

| isomer | energy |
|---|---|
| CNOCC(=O)F | 0.0 |
| CN1OCC1(O)F | 17.9 ± 0.5 |
| CN(O)C1(F)CO1 | 27.7 ± 0.5 |

| isomer | energy |
|---|---|
| C=CC1=C(/C=C/C)S1 | 0.0 |
| C=CC(S)=C=C=CC | 0.6 ± 0.6 |
| CC=C=C1S/C1=C\C | 6.7 ± 0.6 |
| CC1C#CC(S)=CC1 | 18.5 ± 0.6 |

| isomer | energy |
|---|---|
| CCC[Si](C)(C=N)OC | 0.0 |
| CC[Si](C)(C)C(=N)OC | 10.7 ± 0.6 |
| CC[Si](C)(C=N)COC | 36.8 ± 0.6 |
| [CH]N[Si](C)(CC)COC | 58.6 ± 0.6 |

| isomer | energy |
|---|---|
| CO/C([O-])=C/C(C)(O)O | 0.0 |
| COC(=O)CC(C)([O-])O | 2.5 ± 0.4 |
| [CH2-]C(O)(O)CC(=O)OC | 35.9 ± 0.4 |

| isomer | energy |
|---|---|
| C1CSSS1 | 0.0 |
| C=CSSS | 14.4 ± 0.3 |
| [S-]SCC=[SH+] | 49.1 ± 2.0 |

| isomer | energy |
|---|---|
| C/C(=N\Cl)NC=O | 0.0 |
| CC(/N=C/O)=N\Cl | 3.8 ± 0.5 |
| CC(=N)N(Cl)C=O | 3.9 ± 0.5 |
| C/C(=N\C=O)NCl | 6.5 ± 0.5 |
| C=C(NCl)NC=O | 7.5 ± 0.5 |

| isomer | energy |
|---|---|
| CC#CCC(C)([O-])O | 0.0 |
| CC1=[C-]CC(C)(O)O1 | 7.8 ± 0.5 |
| [CH2-]C#CCC(C)(O)O | 8.5 ± 0.4 |
| C[C-]=C=CC(C)(O)O | 13.3 ± 0.3 |
| [CH2-]C(O)(O)CC#CC | 31.9 ± 0.3 |

| isomer | energy |
|---|---|
| CC([O-])(O)Cc1ccccc1 | 0.0 |
| CC(O)(O)[CH-]c1ccccc1 | 15.5 ± 0.5 |
| CC(O)(O)Cc1[c-]cccc1 | 19.9 ± 0.4 |
| [CH2-]C(O)(O)Cc1ccccc1 | 32.2 ± 0.4 |
| CC(O)(O)Cc1c[c-]ccc1 | 35.3 ± 0.4 |
| CC1(O)C[C-]2C=CC(C=C2)O1 | 73.1 ± 0.6 |